Loss of chloride, calculated (gas phase, no zero-point energy; relative to the pair in contact; products in contact)

barrier, reaction energy in eV
C=CCl.[OH-] → C#C.O.[Cl-]: 0.13 ± 0.01, -1.49 ± 0.01
C=CCl.[F-] → C#C.F.[Cl-]: 0.34 ± 0.01, -0.37 ± 0.02
C=CCl.O=N[O-] → C#C.O=NO.[Cl-]: 1.75 ± 0.02, 0.10 ± 0.02
C=[N+]([O-])[O-].OB(O)/C=C/CCl → C=C=CB(O)O.C=[N+]([O-])O.[Cl-]: 2.09 ± 0.03, 0.93 ± 0.03